Lowest calculated barriers found (gas phase, no zero-point energy; reactants and products apart; closed-shell steps only; from a machine-learned potential)

Reactant: CC[C@@]1(Cl)[C@@H]2C[C@H]1NO2
Product: CCC(Cl)(C=O)CC=N
Barrier: 158 ± 3 kJ/mol
Reaction energy: -204 ± 3 kJ/mol

Reactant: CC[C@@]1(Cl)[C@@H]2C[C@H]1NO2
Product: CCC(Cl)C(=O)CC=N
Barrier: 159 ± 3 kJ/mol
Reaction energy: -224 ± 3 kJ/mol

Reactant: CC[C@@]1(Cl)[C@@H]2C[C@H]1NO2
Product: CCC(Cl)(C=N)C(C)=O
Barrier: 214 ± 9 kJ/mol
Reaction energy: -232 ± 3 kJ/mol

Reactant: CC[C@@]1(Cl)[C@@H]2C[C@H]1NO2
Product: CC[C@]1(Cl)[C]NO[C@H]1C
Barrier: 252 ± 3 kJ/mol
Reaction energy: 21 ± 3 kJ/mol

Reactant: CC[C@@]1(Cl)[C@@H]2C[C@H]1NO2
Product: C/C=C1\[C@@H]2C[C@H]1NO2.Cl
Barrier: 262 ± 3 kJ/mol
Reaction energy: 99 ± 3 kJ/mol


Reactant: C[Si](C)(C)C(O)CCN
Product: CC(CCN)[Si](C)(C)O
Barrier: 271 ± 3 kJ/mol
Reaction energy: -138 ± 3 kJ/mol

Reactant: C[Si](C)(C)C(O)CCN
Product: C[Si](C)(C)/C=C/CN.O
Barrier: 281 ± 3 kJ/mol
Reaction energy: 43 ± 3 kJ/mol

Reactant: C[Si](C)(C)C(O)CCN
Product: C.C[Si]1(C)OC1CCN
Barrier: 285 ± 3 kJ/mol
Reaction energy: 58 ± 3 kJ/mol

Reactant: C[Si](C)(C)C(O)CCN
Product: C=CC(O)[Si](C)(C)C.N
Barrier: 286 ± 3 kJ/mol
Reaction energy: 61 ± 3 kJ/mol

Reactant: C[Si](C)(C)C(O)CCN
Product: CCN.C[Si](C)(C)C=O
Barrier: 386 ± 3 kJ/mol
Reaction energy: 82 ± 3 kJ/mol

Reactant: C[Si](C)(C)C(O)CCN
Product: C=N.CC(O)[Si](C)(C)C
Barrier: 442 ± 3 kJ/mol
Reaction energy: 98 ± 3 kJ/mol


Reactant: CB(N=C=O)C(C)O
Product: C=CO.CBN=C=O
Barrier: 177 ± 2 kJ/mol
Reaction energy: 122 ± 2 kJ/mol

Reactant: CB(N=C=O)C(C)O
Product: CB(OC#N)C(C)O
Barrier: 218 ± 2 kJ/mol
Reaction energy: 83 ± 2 kJ/mol

Reactant: CB(N=C=O)C(C)O
Product: C=CB(C)N=C=O.O
Barrier: 279 ± 2 kJ/mol
Reaction energy: 37 ± 2 kJ/mol

Reactant: CB(N=C=O)C(C)O
Product: CB1NC(=O)OC1C
Barrier: 293 ± 3 kJ/mol
Reaction energy: -93 ± 2 kJ/mol

Reactant: CB(N=C=O)C(C)O
Product: CB1N=C(O)CC1O
Barrier: 371 ± 2 kJ/mol
Reaction energy: 50 ± 2 kJ/mol

Reactant: CB(N=C=O)C(C)O
Product: C.CB(C=O)N=C=O
Barrier: 388 ± 2 kJ/mol
Reaction energy: 71 ± 2 kJ/mol

Reactant: CB(N=C=O)C(C)O
Product: CB1NC(=O)CC1O
Barrier: 412 ± 2 kJ/mol
Reaction energy: -50 ± 2 kJ/mol


Reactant: N[C@@H]1NC[C@@H]1S.S=CO/C=N/Br
Product: N[C@@H]1NC[C@@H]1S[C@H](NBr)OC=S
Barrier: 173 ± 4 kJ/mol
Reaction energy: -74 ± 4 kJ/mol


Reactant: CC1(C)CCC(C)(F)C(=O)C1
Product: C=C1CCC(C)(C)CC1=O.F
Barrier: 243 ± 3 kJ/mol
Reaction energy: 69 ± 3 kJ/mol

Reactant: CC1(C)CCC(C)(F)C(=O)C1
Product: C=C(C)CCC(C)(F)C(=C)O
Barrier: 253 ± 3 kJ/mol
Reaction energy: 135 ± 3 kJ/mol

Reactant: CC1(C)CCC(C)(F)C(=O)C1
Product: CC1=CCC(C)(C)CC1=O.F
Barrier: 260 ± 3 kJ/mol
Reaction energy: 40 ± 3 kJ/mol

Reactant: CC1(C)CCC(C)(F)C(=O)C1
Product: CC1(C)C=C(O)C(C)(F)CC1
Barrier: 299 ± 3 kJ/mol
Reaction energy: 41 ± 3 kJ/mol

Reactant: CC1(C)CCC(C)(F)C(=O)C1
Product: CCC(C)(F)C(=O)C=C(C)C
Barrier: 475 ± 3 kJ/mol
Reaction energy: 73 ± 3 kJ/mol


Reactant: BC/C=C(\CO)CCl
Product: OC[C@@H](CCl)[C@@H]1BC1
Barrier: 120 ± 2 kJ/mol
Reaction energy: 51 ± 2 kJ/mol

Reactant: BC/C=C(\CO)CCl
Product: [BH3-]C/C=C(\C=[OH+])CCl
Barrier: 189 ± 3 kJ/mol
Reaction energy: 88 ± 2 kJ/mol

Reactant: BC/C=C(\CO)CCl
Product: BCC(Cl)C(=C)CO
Barrier: 217 ± 2 kJ/mol
Reaction energy: 7 ± 2 kJ/mol

Reactant: BC/C=C(\CO)CCl
Product: B/C=C/C(=C)CO.Cl
Barrier: 224 ± 2 kJ/mol
Reaction energy: 45 ± 2 kJ/mol


Reactant: N#CC1C[SiH2]1.N=C=NC(=O)N1OO1
Product: N#C[C@@H]1C[Si@H]1O/C(=N\C=N)N1OO1
Barrier: 108 ± 4 kJ/mol
Reaction energy: -138 ± 4 kJ/mol


Reactant: C#CC#CNC.C=C(C)C
Product: C#CC(=C=NC)CC(C)C
Barrier: 121 ± 3 kJ/mol
Reaction energy: -142 ± 3 kJ/mol

Reactant: C#CC#CNC.C=C(C)C
Product: C#CC=C=NC.C=C(C)C
Barrier: 235 ± 3 kJ/mol
Reaction energy: -44 ± 3 kJ/mol


Reactant: C[C@@H]1CN=CN(C)[C@](C)(O)O1
Product: C/N=C/NCC(C)OC(C)=O
Barrier: 132 ± 3 kJ/mol
Reaction energy: -69 ± 3 kJ/mol

Reactant: C[C@@H]1CN=CN(C)[C@](C)(O)O1
Product: CN/C=N\CC(C)OC(C)=O
Barrier: 156 ± 3 kJ/mol
Reaction energy: -50 ± 3 kJ/mol

Reactant: C[C@@H]1CN=CN(C)[C@](C)(O)O1
Product: C=CC/N=C\N(C)C(C)(O)O
Barrier: 287 ± 3 kJ/mol
Reaction energy: 62 ± 3 kJ/mol

Reactant: C[C@@H]1CN=CN(C)[C@](C)(O)O1
Product: C.CC1CN=CN(C)C(=O)O1
Barrier: 335 ± 3 kJ/mol
Reaction energy: -33 ± 3 kJ/mol


Reactant: CC1(O)OCSC(=O)C1=S
Product: C[C@@]1(O)OCS[C@]12SC2=O
Barrier: 124 ± 3 kJ/mol
Reaction energy: 8 ± 3 kJ/mol

Reactant: CC1(O)OCSC(=O)C1=S
Product: C/C(O)=C(/S)C(=O)SC=O
Barrier: 160 ± 3 kJ/mol
Reaction energy: -54 ± 3 kJ/mol

Reactant: CC1(O)OCSC(=O)C1=S
Product: CC(=O)C(=S)C(=O)SCO
Barrier: 188 ± 3 kJ/mol
Reaction energy: 11 ± 3 kJ/mol

Reactant: CC1(O)OCSC(=O)C1=S
Product: C=C(O)OCSC(O)=C=S
Barrier: 227 ± 3 kJ/mol
Reaction energy: 161 ± 3 kJ/mol


Reactant: CC1=C=NC(C)(C)NN1
Product: CC#CN=C(C)C.N=N
Barrier: 127 ± 3 kJ/mol
Reaction energy: 61 ± 3 kJ/mol

Reactant: CC1=C=NC(C)(C)NN1
Product: CC#CNC(C)(C)N=N
Barrier: 175 ± 3 kJ/mol
Reaction energy: -12 ± 3 kJ/mol


Reactant: C[Si](C)(C)C(O)COC(F)(F)F
Product: C=CO.C[Si](C)(C)OC(F)(F)F
Barrier: 200 ± 4 kJ/mol
Reaction energy: -75 ± 4 kJ/mol

Reactant: C[Si](C)(C)C(O)COC(F)(F)F
Product: C=C(O)[Si](C)(C)C.OC(F)(F)F
Barrier: 250 ± 4 kJ/mol
Reaction energy: 38 ± 4 kJ/mol

Reactant: C[Si](C)(C)C(O)COC(F)(F)F
Product: C[Si](C)(C)C(CO)OC(F)(F)F
Barrier: 262 ± 4 kJ/mol
Reaction energy: 1 ± 4 kJ/mol

Reactant: C[Si](C)(C)C(O)COC(F)(F)F
Product: C[Si](C)(C)/C=C/OC(F)(F)F.O
Barrier: 290 ± 4 kJ/mol
Reaction energy: 33 ± 4 kJ/mol

Reactant: C[Si](C)(C)C(O)COC(F)(F)F
Product: COC(F)(F)F.C[Si](C)(C)C=O
Barrier: 479 ± 4 kJ/mol
Reaction energy: 91 ± 4 kJ/mol